Calculated relative energies of isomers, kJ/mol (gas phase, electronic energies; best shapes found; ±3 kJ/mol)

| isomer | energy |
|---|---|
| CCC(SC)/C(Cl)=C(/C)S | 0 |
| CC[C@@H](SC)[C@H](Cl)C(C)=S | 3 |
| CC[C@@H](SC)[C@@H](Cl)C(C)=S | 5 |
| CC/C=C(/Cl)C(C)(S)SC | 34 |